Easiest reactions found, calculated (electronic energies, gas phase; products apart, ions in contact; closed-shell steps only)

# CNC(Br)N(N)C=S

| product | barrier (kJ/mol) | reaction energy (kJ/mol) |
|---|---|---|
| CN/C=[N+](/N)C=S.[Br-] | 58 ± 2 | 21 ± 3 |
| C/N=C/Br.[NH3+]/N=C\[S-] | 188 ± 3 | 147 ± 2 |
| C/N=C\Br.N/N=C/S | 230 ± 2 | 118 ± 2 |
| CNC(Br)/N=C/SN | 304 ± 9 | -17 ± 2 |
| CN1[C@@H](Br)N(N)[C@H]1S | 331 ± 2 | 106 ± 2 |

---

# C=C(/C=C/CO)N(C)C

| product | barrier (kJ/mol) | reaction energy (kJ/mol) |
|---|---|---|
| C=[N+](C)[C-](C)/C=C/CO | 311 ± 9 | 92 ± 3 |
| C/C(=C/C=C\O)N(C)C | 331 ± 3 | -16 ± 3 |
| C=C(/C=C(\C)CO)NC | 429 ± 3 | -31 ± 3 |

---

# C[C@@]1(N=O)CC[C@@]1(O)S

| product | barrier (kJ/mol) | reaction energy (kJ/mol) |
|---|---|---|
| C/C(CCC(O)=S)=N\O | 97 ± 3 | -147 ± 3 |
| C/C(CCC(=O)S)=[NH+]\[O-] | 120 ± 3 | -116 ± 3 |
| CC1(N=O)CCC1=S.O | 162 ± 3 | 47 ± 3 |
| CC1(N=O)CCC1=O.S | 202 ± 3 | 38 ± 3 |
| CCC(C)(N=O)C(=O)S | 317 ± 3 | -78 ± 3 |

---

# CCC[C@@H]1OC[C@@]1(C)Br

| product | barrier (kJ/mol) | reaction energy (kJ/mol) |
|---|---|---|
| Br.C=C1COC1CCC | 236 ± 3 | 106 ± 3 |
| Br.CCCC1=C(C)CO1 | 240 ± 3 | 95 ± 3 |
| Br.CCCC1OC=C1C | 243 ± 3 | 104 ± 3 |
| CC/C=C/C(C)(Br)CO | 272 ± 3 | -40 ± 3 |
| C=C(C)Br.CCCC=O | 283 ± 3 | 28 ± 3 |
| C=O.CCC/C=C(\C)Br | 284 ± 3 | 57 ± 3 |
| CC/C=C\C(C)(Br)CO | 296 ± 3 | -27 ± 3 |

---

# C=CC(OC(=O)CC1CC1)S(C)(=O)=O

| product | barrier (kJ/mol) | reaction energy (kJ/mol) |
|---|---|---|
| C=CC1OC(O)(CC2CC2)OS1(=C)=O | 255 ± 4 | 215 ± 4 |
| C=CC(O)S(C)(=O)=O.O=C=CC1CC1 | 261 ± 4 | 147 ± 4 |
| C=CC(OC(=O)CC1CC1)=S(C)(=O)O | 273 ± 4 | 176 ± 4 |
| C[SH]1(=O)OCC=C1OC(=O)CC1CC1 | 483 ± 4 | 270 ± 4 |

---

# C=C/C=C/F

| product | barrier (kJ/mol) | reaction energy (kJ/mol) |
|---|---|---|
| FC1C=CC1 | 168 ± 2 | 40 ± 1 |
| C#CC=C.F | 326 ± 2 | 108 ± 2 |
| CC=C=CF | 361 ± 1 | 70 ± 2 |
| C=C1CC1F | 410 ± 8 | 97 ± 1 |

---

# C=CCOC(=O)CC1CC1

| product | barrier (kJ/mol) | reaction energy (kJ/mol) |
|---|---|---|
| C/C=C\OC(=O)CC1CC1 | 262 ± 2 | -13 ± 2 |
| C=C=C.O=C(O)CC1CC1 | 275 ± 2 | 103 ± 2 |
| OC1(CC2CC2)CC=CO1 | 312 ± 2 | 5 ± 2 |
| C=CC=O.O[C]CC1CC1 | 421 ± 2 | 335 ± 2 |
| O=C1CC2(CCCO1)CC2 | 431 ± 2 | -59 ± 2 |

---

# C1=NC=CCN=1

| product | barrier (kJ/mol) | reaction energy (kJ/mol) |
|---|---|---|
| C=C/C=N\C#N | 60 ± 2 | -135 ± 2 |
| C#C.C=NC#N | 178 ± 2 | 64 ± 2 |
| c1cncnc1 | 247 ± 2 | -261 ± 2 |
| N=C1C=CC=N1 | 293 ± 2 | -173 ± 2 |